Ring closure (ring of 4), calculated reaction energy and barrier (gas phase, electronic energies; closed-shell steps only; from a machine-learned potential)

reaction energy, barrier in kcal/mol
C=C(C=C=O)NN | NNC1=CC(=O)C1 | -6 ± 1 | 21 ± 1
CC1=NC=C=C1N=C=S | CC1=NC=C2C(=S)N=C21 | -10 ± 2 | 21 ± 2
C=C=C(C=C)C(C)(C)O | C=C1CC=C1C(C)(C)O | -6 ± 1 | 35 ± 1
O=C=C=NC1=CNC1 | O=C=C1N=C2CNC12 | 17 ± 1 | 38 ± 1
C=C(C)C(F)=C=C=O | CC1=C(F)C(=C=O)C1 | 5 ± 1 | 42 ± 1
C/C=C1/CSC(C)C=N1 | C[C@H]1C2=N[C@@H]1[C@H](C)SC2 | 40 ± 1 | 62 ± 1